[1,6] hydrogen shift: 6 computed examples (electronic energies, gas phase; closed-shell steps only)

reaction energy, barrier in kJ/mol
CC#CCSSC[N+](=O)[O-] | CC#C/C=[S+]\SCN([O-])O | 172 ± 9 | 225 ± 9
C=C(C)CSSCS(C)=O | [CH2-]/C(C)=C/SSC[S+](C)O | 215 ± 3 | 232 ± 3
C/C(O)=C(/C)CC#N | C/C([O-])=C(/C)CC#[NH+] | 231 ± 2 | 244 ± 2
C#CCCSSC[N+](=O)[O-] | C#CC/C=[S+]\SCN([O-])O | 213 ± 9 | 251 ± 9
CSSC[N+](=O)[O-] | C=[S+]SCN([O-])O | 236 ± 9 | 252 ± 9
CCSC#CC1=NCONC1 | C/C=[S+]\[C-]=C=C1CNOCN1 | 195 ± 3 | 260 ± 3